Computed reactions, easiest found (electronic energies, gas phase; relative to separate molecules; from a machine-learned potential)

reaction, barrier, reaction energy (kcal/mol)
C=C/C=C\OC.OCc1ccc(F)cc1>>CO[C@@H]1C=CC[C@H]2C(F)=CC=C(CO)[C@@H]12,42.7 ± 1.1,-10.1 ± 1.1
C=C/C=C/OC.NC(=O)CO>>CO/C=C/C(C)OC(=N)CO,46.0 ± 0.8,1.2 ± 0.8
C=C/C=C/OC.NC(=O)CO>>C=CCC(OC)OCC(N)=O,46.9 ± 0.8,-14.0 ± 0.8
C=C/C=C/OC.NC(=O)CO>>C/C=C/C(OC)OC(=N)CO,47.0 ± 0.8,-0.8 ± 0.8
C=C/C=C/OC.NC(=O)CO>>CO/C=C/CCOCC(N)=O,60.5 ± 0.8,-8.7 ± 0.8
C=C/C=C/OC.NC(=O)CO>>COC/C=C/CNC(=O)CO,77.1 ± 0.8,-9.9 ± 0.8
C=C/C=C/OC.OC[SiH3]>>C/C=C\C(OC)[SiH2]CO,34.1 ± 0.6,-21.1 ± 0.6
C=C/C=C/OC.OC[SiH3]>>C/C=C/C(OC)[SiH2]CO,51.0 ± 0.7,-24.8 ± 0.6
C#CCO.C=C/C=C/OC>>COC1C=CCC(CO)=C1,24.2 ± 0.4,-56.0 ± 0.4
C#CCO.C=C/C=C/OC>>C=C(CO)CC=C=COC,44.5 ± 0.5,-20.8 ± 0.4
C#CCO.C=C/C=C/OC>>C#CCOC(C)/C=C/OC,52.3 ± 0.4,-13.1 ± 0.4
C#CCO.C=C/C=C/OC>>C#CCOCC/C=C/OC,60.2 ± 0.4,-11.0 ± 0.4
C#CCO.C=C/C=C/OC>>C#CCOC(C=C)COC,62.6 ± 0.5,-6.9 ± 0.4
C=C/C=C\OC.OCC1CCC1>>CO/C=C\C(C)OCC1CCC1,50.4 ± 0.5,-15.1 ± 0.5
C=C/C=C/OC.OCC1CC1>>C/C=C\C(OC)OCC1CC1,42.9 ± 0.5,-15.4 ± 0.4
C=C/C=C/OC.OCC1CC1>>CO/C=C/C(C)OCC1CC1,52.5 ± 0.4,-14.6 ± 0.5